Isomers by computed energy, kcal/mol (gas phase, electronic energies; best shapes found; ±0.6 kcal/mol)

isomer,energy
C=C(C)C1(F)C=CSC1,0.0
C=C(C)C1(F)CSC1=C,15.3
C#C[C@@]1(F)CSC[C@H]1C,17.1
C#CC1(F)CSC1(C)C,30.0
C#CC(F)(CS)C(=C)C,36.9

isomer,energy
O=CC1(OS)C[SiH2]1,0.0
O=C=C(C[SiH3])OS,1.7
O=C/C(C[SiH3])=[O+]\[S-],8.4

isomer,energy
O=C(CC1=NCC=CO1)OO,0.0
C#CCNC(=O)CC(=O)OO,12.0
C#CCNC1(O)CC(=O)OO1,24.0
C=C1CN1C(=O)CC(=O)OO,26.3
O=C1CC(O)(OO)C=C=CN1,28.3

isomer,energy
C/N=C/COC(N)=O,0.0
CN(N)C1COC1=O,38.2
CN1NC(=O)C1CO,39.4
CN(N)C(=C=O)CO,60.0
CN(N)C1=C(O)OC1,73.2